Computed reactions, easiest found (gas phase, no zero-point energy; relative to separate molecules; products apart, ions in contact; closed-shell steps only; from a machine-learned potential)

{"reactant": "CC(=O)NN1CC1B(O)O", "reactions_kj_mol": [{"product": "C1=NC1.CC(=O)NB(O)O", "barrier": 210, "reaction_energy": -72, "error": 3}, {"product": "CC(=N)OC/N=C/B(O)O", "barrier": 245, "reaction_energy": -72, "error": 3}, {"product": "C/C([O-])=N/[NH+]1CC1B(O)O", "barrier": 279, "reaction_energy": 29, "error": 3, "type": "[1,2] hydrogen shift"}, {"product": "C=NC(OC(C)=N)B(O)O", "barrier": 286, "reaction_energy": -58, "error": 3}]}

{"reactant": "CCC=C=C(C)CCN", "reactions_kj_mol": [{"product": "CC/C=C1/[NH2+]CC[C-]1C", "barrier": 146, "reaction_energy": 131, "error": 3, "type": "ring closure (ring of 5)"}, {"product": "C=C(C)/C=C/CC.C=N", "barrier": 198, "reaction_energy": 33, "error": 3}, {"product": "C=N.CCC=C=C(C)C", "barrier": 426, "reaction_energy": 89, "error": 3}]}

{"reactant": "CC(=N)NC=O.N#CC(=S)SN", "reactions_kj_mol": [{"product": "C/C(=N/C=O)NC(S)(C#N)SN", "barrier": 187, "reaction_energy": 12, "error": 4, "type": "addition"}, {"product": "C/C(=N/C=O)NC(=N)C(=S)SN", "barrier": 190, "reaction_energy": -29, "error": 4, "type": "addition"}, {"product": "CC(=N)/N=C\\OC(S)(C#N)SN", "barrier": 204, "reaction_energy": 75, "error": 4, "type": "addition"}, {"product": "CC(=N)/N=C\\OC(=N)C(=S)SN", "barrier": 212, "reaction_energy": 23, "error": 4, "type": "addition"}, {"product": "CC(=N)NC1N=C=C(SN)SO1", "barrier": 220, "reaction_energy": 194, "error": 4, "type": "[4+2] cycloaddition"}, {"product": "CC(=N)N(C=O)C(=N)C(=S)SN", "barrier": 261, "reaction_energy": -28, "error": 4, "type": "addition"}]}

{"reactant": "C=C=C(C)OC1(S)CS1", "reactions_kj_mol": [{"product": "C=CC(C)=O.S=C1CS1", "barrier": 97, "reaction_energy": -56, "error": 3}, {"product": "C=C=C(C)OC(=S)CS", "barrier": 109, "reaction_energy": -50, "error": 3}, {"product": "CC#CCSCC(=O)S", "barrier": 136, "reaction_energy": -114, "error": 3}, {"product": "C=C=C(C)O.S=C1CS1", "barrier": 185, "reaction_energy": 51, "error": 3}]}

{"reactant": "C[C@H](OC=O)[C@@H]1CN1", "reactions_kj_mol": [{"product": "[CH2-]/[NH+]=C/C(C)OC=O", "barrier": 204, "reaction_energy": 76, "error": 2, "type": "ring opening"}, {"product": "C/N=C/C(C)OC=O", "barrier": 289, "reaction_energy": -41, "error": 2}]}

{"reactant": "C=NC(=S)N1COC(C)C1", "reactions_kj_mol": [{"product": "CC1CN=CO1.CN=C=S", "barrier": 189, "reaction_energy": 12, "error": 3}, {"product": "C/N=C(/[S-])[N+]1=CC(C)OC1", "barrier": 203, "reaction_energy": 138, "error": 3, "type": "[1,5] hydrogen shift"}, {"product": "CC1C=NCO1.CN=C=S", "barrier": 211, "reaction_energy": 46, "error": 3}, {"product": "C=NC=S.CC1CN=CO1", "barrier": 296, "reaction_energy": 100, "error": 3}, {"product": "C=NC(=S)N(/C=C/C)CO", "barrier": 345, "reaction_energy": 31, "error": 3}, {"product": "C=NC(=S)N(C=O)CCC", "barrier": 371, "reaction_energy": -37, "error": 9}, {"product": "SC1=NCCC2CN1CO2", "barrier": 405, "reaction_energy": 17, "error": 3}]}

{"reactant": "CC(=N)CC(=O)C(C)C", "reactions_kj_mol": [{"product": "C/C(N)=C\\C(=O)C(C)C", "barrier": 231, "reaction_energy": -9, "error": 3, "type": "[1,3] hydrogen shift"}, {"product": "CC(=N)/C=C(\\O)C(C)C", "barrier": 269, "reaction_energy": -15, "error": 3, "type": "[1,3] hydrogen shift"}, {"product": "C=C(O)C(C)C.C=C=N", "barrier": 292, "reaction_energy": 185, "error": 3}, {"product": "C.CC(C)C(=O)CC#N", "barrier": 422, "reaction_energy": 29, "error": 3, "type": "loss of methane"}]}

{"reactant": "CC1=C(O/C=C\\N)C(C)(Br)O1", "reactions_kj_mol": [{"product": "CC(=O)/C(O/C=C\\N)=C(\\C)Br", "barrier": 107, "reaction_energy": -97, "error": 3, "type": "ring opening"}, {"product": "C[C@H]1O[C@@](C)(Br)[C@@]12O[C@H]2C=N", "barrier": 192, "reaction_energy": -24, "error": 3}, {"product": "CC1=CC(C)(Br)O1.N=CC=O", "barrier": 267, "reaction_energy": 26, "error": 9}]}

{"reactant": "ClCC1CN1Br", "reactions_kj_mol": [{"product": "C=NC(Br)CCl", "barrier": 182, "reaction_energy": -122, "error": 2}, {"product": "C=[N+](Br)[CH-]CCl", "barrier": 186, "reaction_energy": 66, "error": 2, "type": "ring opening"}, {"product": "C/C(CCl)=N/Br", "barrier": 245, "reaction_energy": -89, "error": 9}, {"product": "Cl/C=C/CNBr", "barrier": 247, "reaction_energy": -32, "error": 2}, {"product": "ClC1CCN1Br", "barrier": 296, "reaction_energy": -25, "error": 2}, {"product": "C=C1CN1Br.Cl", "barrier": 315, "reaction_energy": 113, "error": 2, "type": "loss of hydrogen chloride"}]}

{"reactant": "CON1CC1OC(C)=O", "reactions_kj_mol": [{"product": "CO/N=C\\COC(C)=O", "barrier": 189, "reaction_energy": -85, "error": 3}, {"product": "CO/N=C(/C)OC(C)=O", "barrier": 235, "reaction_energy": -106, "error": 3}, {"product": "CC(=O)O.CON1C=C1", "barrier": 279, "reaction_energy": 189, "error": 3, "type": "loss of acetic acid"}, {"product": "CC(=O)OC1=NC1.CO", "barrier": 305, "reaction_energy": -12, "error": 3, "type": "loss of methanol"}]}

{"reactant": "O=C(Cl)ON1CP1Br", "reactions_kj_mol": [{"product": "C=NP(Br)OC(=O)Cl", "barrier": 78, "reaction_energy": -242, "error": 2}, {"product": "O=C(Cl)OP1CN1Br", "barrier": 164, "reaction_energy": -57, "error": 3}, {"product": "BrP1#[N+]C1.O=C=O.[Cl-]", "barrier": 184, "reaction_energy": 104, "error": 9}]}

{"reactant": "O=C(O)CN1CC1C1CCC1", "reactions_kj_mol": [{"product": "CC(/N=C\\C(=O)O)C1CCC1", "barrier": 307, "reaction_energy": -57, "error": 9}, {"product": "CN1CC1C1CCC1.O=C=O", "barrier": 331, "reaction_energy": -25, "error": 3, "type": "loss of carbon dioxide"}, {"product": "O=C(O)CN1[C@H]2CCCC[C@H]21", "barrier": 485, "reaction_energy": -107, "error": 9}]}